Easiest calculated reactions found for CC(=N)P(C)C, by partner (gas phase, electronic energies; relative to separate molecules; from a machine-learned potential, ±0.5 kcal/mol)

phosphaethene: C=C(NPC)P(C)C, barrier 19 kcal/mol, ΔE -29 kcal/mol
hydrogen sulfide: CP(C)C(C)(N)S, barrier 23 kcal/mol, ΔE -16 kcal/mol
hydrogen fluoride: CP(C)C(C)(N)F, barrier 27 kcal/mol, ΔE -13 kcal/mol
dimethylamine: CN(C)C(C)(N)P(C)C, barrier 38 kcal/mol, ΔE -12 kcal/mol
ammonia: CP(C)C(C)(N)N, barrier 45 kcal/mol, ΔE -11 kcal/mol